Computed activation energies (gas phase, no zero-point energy; relative to separate molecules)

Reactions of CC(C)/C=C/N=[N+]=[N-]
- CC(C)C1C=NN=N1: activation energy 134 ± 2 kJ/mol  (ring closure (ring of 5))
- CC(C)C1C=N1.N#N: activation energy 136 ± 2 kJ/mol  (loss of nitrogen)
- CC(C)C=C=NN=N: activation energy 268 ± 2 kJ/mol  ([1,4] hydrogen shift)


Reactions of CC1(C#CF)OCCO1
- CC(=C=CF)OCC=O: activation energy 194 ± 3 kJ/mol
- CC1=C=C(F)OCCO1: activation energy 196 ± 3 kJ/mol  ([1,3] shift of a group)
- C=C(C#CF)OCCO: activation energy 280 ± 3 kJ/mol
- CC(=O)C#CF.CC=O: activation energy 344 ± 3 kJ/mol  (loss of acetaldehyde)


Reactions of FCC(Br)C1C=C1
- FC[C@@H]1C=C[C@H]1Br: activation energy 198 ± 2 kJ/mol
- FC/C=C/C=C/Br: activation energy 206 ± 2 kJ/mol
- FC(CBr)C1C=C1: activation energy 219 ± 2 kJ/mol
- Br.FCC=C1C=C1: activation energy 279 ± 2 kJ/mol  (loss of hydrogen bromide)
- C=C(Br)C1C=C1.F: activation energy 282 ± 2 kJ/mol  (loss of hydrogen fluoride)


Reactions of C[C@@H]1C[C@@H](O)N(C)N1C
- CNN(C)C(C)CC=O: activation energy 147 ± 3 kJ/mol
- C=N[C@H](O)C[C@@H](C)NC: activation energy 287 ± 3 kJ/mol
- C=N[C@H](C)C[C@@H](O)NC: activation energy 294 ± 3 kJ/mol
- CC(C)N(C)N(C)C=O: activation energy 370 ± 3 kJ/mol
- C[C@@H]1C[C@@H](O)NCN1C: activation energy 402 ± 9 kJ/mol


Reactions of C#[N+][O-].O=C=NCC(=O)O
- O=C=NCC1(O)OC=NO1: activation energy 88 ± 3 kJ/mol  ([3+2] cycloaddition)
- O=C(O)Cn1cnoc1=O: activation energy 98 ± 3 kJ/mol  ([3+2] cycloaddition)
- O=C(O)C/N=c1/ocno1: activation energy 123 ± 3 kJ/mol  ([3+2] cycloaddition)
- C=[N+]=O.O=C=N/C=C(\[O-])O: activation energy 159 ± 3 kJ/mol  (hydrogen transfer between molecules)
- O=C=NCC(=O)O/N=C\O: activation energy 182 ± 3 kJ/mol
- O=C=NCC(=O)OCN=O: activation energy 221 ± 3 kJ/mol  (addition)
- C#N.O=C=NCC(=O)OO: activation energy 298 ± 3 kJ/mol


Reactions of O.O=C=NCC1CCC1
- OC(O)=NCC1CCC1: activation energy 184 ± 3 kJ/mol  (addition)